Easiest reactions found, calculated (gas phase, electronic energies; products apart)

CC(=O)C(C)(C)CS
→ C=S.CC(C)=C(C)O: Ea = 42 ± 1 kcal/mol   energy change +38 ± 1 kcal/mol
→ CC(C)=CS.CC=O: Ea = 75 ± 2 kcal/mol   energy change +26 ± 1 kcal/mol
→ C.CC1(C)CSC1=O: Ea = 77 ± 1 kcal/mol   energy change +5 ± 1 kcal/mol
→ CC1(C)[C@@H](S)[C@@]1(C)O: Ea = 79 ± 2 kcal/mol   energy change +20 ± 1 kcal/mol
→ CCC(C)(S)C(C)=O: Ea = 88 ± 1 kcal/mol   energy change -1 ± 1 kcal/mol
→ C=C=O.CC(C)CS: Ea = 89 ± 1 kcal/mol   energy change +28 ± 1 kcal/mol
C=N[C@@H](CC)O[C@@H](C)O
→ CC(=O)O.CC/C=N/C: Ea = 39 ± 1 kcal/mol   energy change -11 ± 1 kcal/mol
→ C=NC(O)CC.CC=O: Ea = 47 ± 1 kcal/mol   energy change +14 ± 1 kcal/mol
→ C=COC(CC)N=C.O: Ea = 68 ± 1 kcal/mol   energy change +19 ± 1 kcal/mol
→ C.C=NC(CC)OC=O: Ea = 84 ± 1 kcal/mol   energy change 0 ± 1 kcal/mol
BC1NN2CC=C2[SiH2]1
→ BC1NN=C(C=C)[SiH2]1: Ea = 24 ± 1 kcal/mol   energy change -33 ± 1 kcal/mol
→ [BH2-]=C1N[NH+]2CC=C2[SiH2]1: Ea = 49 ± 1 kcal/mol   energy change +25 ± 1 kcal/mol
→ BC1N=[N+]2CC[C-]2[SiH2]1: Ea = 61 ± 1 kcal/mol   energy change -5 ± 1 kcal/mol